Loss of water, calculated (gas phase, electronic energies; products apart; closed-shell steps only; machine-learned potential)

(barrier, reaction energy; kcal/mol)
- C=C[C@@H](S)C[C@](C)(O)C=C → C=CC(=C)CC(S)C=C.O: 72.8 ± 0.7, 11.6 ± 0.7
- O=C1CSC(O)(O)C1 → O.O=C1CSC(=O)C1: 42.1 ± 0.6, 0.8 ± 0.6
- CNC#CCO → C=C=C=NC.O: 62.2 ± 0.4, 10.8 ± 0.4
- COC1(O)CC(=S)C1(N)N → COC1=CC(=S)C1(N)N.O: 57.1 ± 0.7, 15.2 ± 0.7
- NC(N)(O)CCP → N=C(N)CCP.O: 44.4 ± 0.5, 8.0 ± 0.5
- C=C[C@@H](O)[C@](O)(NC)OC → C=CC(O)/C(=N/C)OC.O: 38.3 ± 0.7, 11.5 ± 0.7
- CC(C)(COCN)N(O)C[SiH3] → CC(C)(COCN)/N=C/[SiH3].O: 57.9 ± 0.8, -21.4 ± 0.8
- CNC(O)CN → CN/C=C/N.O: 59.0 ± 0.5, 16.3 ± 0.4
- C/C(OCOC=N)=C(/N)O → CC(=C=N)OCOC=N.O: 70.4 ± 0.7, 29.6 ± 0.7
- CC(C)C(O)(CO)CCO → CC(C)/C(=C/O)CCO.O: 75.1 ± 0.4, 12.8 ± 0.4
- C=C1CCC1(O)S → C=C1CCC1=S.O: 41.2 ± 0.5, 8.7 ± 0.5
- CN(N)C(=O)CCCO → C=CCC(=O)N(C)N.O: 77.3 ± 0.6, 15.5 ± 0.6
- CC1=N[C@@H](N)N(O)[C@@H]1F → CC1=NC(N)N=C1F.O: 62.8 ± 0.7, -29.9 ± 0.6
- OC1CN=C(S)C1 → O.SC1=NC=CC1: 71.2 ± 0.5, 10.6 ± 0.5
- CN(O)CSC=S → C/N=C/SC=S.O: 59.8 ± 0.5, -24.8 ± 0.5
- C[C@@H](O)C[C@@](C)(O)C(=O)Cl → C=C(CC(C)O)C(=O)Cl.O: 72.0 ± 0.7, 14.5 ± 0.7
- C=C(C#CNN)CC(C)(N)O → C=C(C#CNN)CC(C)=N.O: 57.5 ± 0.8, 12.2 ± 0.8
- BOC(C)(O)C(C)C → BOC(C)=C(C)C.O: 77.7 ± 0.6, 18.9 ± 0.6
- C=C[C@@H](S)C[C@](C)(O)C=C → C=C/C(C)=C/C(S)C=C.O: 71.2 ± 0.7, 9.6 ± 0.7
- C[SiH2]C(O)S → C[SiH2]C=S.O: 41.7 ± 0.3, 12.4 ± 0.3
- C=C1CC[C@@H]2C[C@]12O → C=C1CCC2C=C12.O: 87.2 ± 0.4, 55.2 ± 0.3